[4+2] cycloaddition, calculated (gas phase, no zero-point energy; relative to separate molecules; ±4 kJ/mol)

(barrier, reaction energy; kJ/mol)
C1=CCCSN=1.S=C/N=C/Br → Br[C@@H]1N=CSC2=NSCC[C@H]21: 5, -329
C=NC(O)=S.F[C@@H](Cl)[C@@H]1C=N1 → OC1=NCN2[C@H]([C@@H](F)Cl)[C@H]2S1: 7, -185
C#CC(=C)OC.C1=NS1 → COC1=C=CN2SC2C1: 87, -120
C#CC(=C)OC.C1=NS1 → COC1=C=CC2SN2C1: 91, -97
CC1OC=CS1.Cc1cnco1 → C[C@@H]1O[C@H]2[C@@H](S1)[C@H]1N=C[C@]2(C)O1: 108, -50
C#C/N=C(/C)F.O=CN1SC1F → C[C@@]1(F)N=C=C[C@H](N2S[C@@H]2F)O1: 118, -2
C=C(C#N)CO.C=CC(O)(O)F → OCC1=C=NC(C(O)(O)F)CC1: 124, 40
C=C[B-]1(C)[NH2+]O1.CC(=O)C(=N)Cl → CC1=C(Cl)NC([B-]2(C)[NH2+]O2)CO1: 125, -75
C#CC(N)=C=O.SC1=NCNO1 → NC1=C=CN2CNOC2(S)C1=O: 145, -75
C=COC(C)Br.F/C=C1/C=CS1 → C[C@@H](Br)O[C@H]1C[C@H]2C=C(S2)[C@@H]1F: 150, -9
C=COC(C)Br.F/C=C1/C=CS1 → C[C@@H](Br)O[C@H]1C[C@@H]2C=C(S2)[C@H]1F: 169, 1
C/C=N/C=N.Cc1csc(S)c1 → CC1=CS[C@@]2(S)[C@@H](C)N=CN[C@@H]12: 225, -79